Calculated reactions, lowest barriers found (gas phase, no zero-point energy; reactants and products apart; closed-shell steps only; ±0.7 kcal/mol)

Start: C=C=C=C=N[C@@H](F)[C@H](O)S
- C=C=C=C=NC(F)C=S.O: Ea = 42 kcal/mol; ΔE +16 kcal/mol  (loss of water)
- C=C=CC1=N[C@@H](F)[C@@H](S)O1: Ea = 45 kcal/mol; ΔE -37 kcal/mol
- C=C=CC1=N[C@@H](F)[C@H](O)S1: Ea = 45 kcal/mol; ΔE -40 kcal/mol
- C=C=C=C=NC(F)C=O.S: Ea = 52 kcal/mol; ΔE +16 kcal/mol  (loss of hydrogen sulfide)
- C=C=C=C/N=C\F.O=CS: Ea = 54 kcal/mol; ΔE +2 kcal/mol


Start: CCC(C)(/N=C\F)N(C)C
- F.[C-]#[N+]C(C)(CC)N(C)C: Ea = 51 kcal/mol; ΔE +13 kcal/mol  (loss of hydrogen fluoride)
- CN(C)C1(C)CCC=N1.F: Ea = 71 kcal/mol; ΔE -3 kcal/mol  (loss of hydrogen fluoride)
- C/C(=N\[CH-]F)[NH+](C)C.C=C: Ea = 75 kcal/mol; ΔE +73 kcal/mol  (loss of ethylene)


Start: N.O=C=NCc1cccs1
- NC(=O)NCc1cccs1: Ea = 28 kcal/mol; ΔE -22 kcal/mol  (addition)
- N/C(O)=N\Cc1cccs1: Ea = 38 kcal/mol; ΔE -9 kcal/mol  (addition)
- N[C@@H]1C=CS[C@H]1CN=C=O: Ea = 66 kcal/mol; ΔE +3 kcal/mol  (addition)


Start: O=C=C1C=NNCC1
- O=C=C1C=[NH+][N-]CC1: Ea = 65 kcal/mol; ΔE +22 kcal/mol  ([1,2] hydrogen shift)
- O=CC1=CN=NCC1: Ea = 71 kcal/mol; ΔE +7 kcal/mol  ([1,5] hydrogen shift)
- O=C=C1[C]NNCC1: Ea = 75 kcal/mol; ΔE +34 kcal/mol  ([1,2] hydrogen shift)
- N=CCC(=C=O)C=N: Ea = 89 kcal/mol; ΔE -3 kcal/mol